Calculated barriers (gas phase, electronic energies; machine-learned potential)

CCC1=C(Cl)CN1C
  C=C(Cl)/C(CC)=N/C   barrier 30.8 ± 0.6 kcal/mol
  C=C(Cl)/C(CC)=N\C   barrier 41.4 ± 0.6 kcal/mol


C#C[C@@H](Br)[C@H](C)NCC
  Br.C#C/C=C(/C)NCC   barrier 51.1 ± 2.1 kcal/mol
  C=C=CBr.C=CNCC   barrier 63.2 ± 0.6 kcal/mol
  CCN1C[C-]2[Br+][C@H]2[C@@H]1C   barrier 78.5 ± 2.1 kcal/mol


C=CC[C@@]1(O)[C@@H]2[C@@H](C)[C@@H]21
  C=CCC(=O)[C@@H]1C[C@H]1C   barrier 38.6 ± 0.4 kcal/mol
  C[C@@H]1[C@@H]2[C@H]1[C@@]21CCCO1   barrier 75.5 ± 0.4 kcal/mol